Easiest reactions found, calculated (gas phase, no zero-point energy; products apart; closed-shell steps only; ±3 kJ/mol)

# CS(=O)(=O)c1ccnc(CCO)n1
* C=S(=O)(O)c1ccnc(CCO)n1, Ea = 282 kJ/mol, reaction energy 186 kJ/mol

# OC[Cl+]CB(O)O
* OC[OH+]B(O)CCl, Ea = 30 kJ/mol, reaction energy -22 kJ/mol

# CC(S)N(C)C(=O)C#N
* CC=S.CNC(=O)C#N, Ea = 215 kJ/mol, reaction energy 79 kJ/mol
* C/N=C(\O)C#N.CC=S, Ea = 234 kJ/mol, reaction energy 147 kJ/mol
* CC1SC(=N)C(=O)N1C, Ea = 258 kJ/mol, reaction energy -39 kJ/mol
* C=NC(C)S.N=C=C=O, Ea = 358 kJ/mol, reaction energy 326 kJ/mol